Computed reactions, easiest found (gas phase, no zero-point energy; products apart, ions in contact; closed-shell steps only)

Start: BC[C@@](C)(CC#C)[C@@H](C)CC
1. BCC(=C)C(C)CC.C=C=C; barrier 66.2 ± 0.8 kcal/mol; energy change 23.6 ± 0.8 kcal/mol
2. BC/C(C)=C(\C)CC.C=C=C; barrier 67.2 ± 0.8 kcal/mol; energy change 22.6 ± 0.8 kcal/mol
3. B/C=C(/C)CC#C.CCCC; barrier 87.2 ± 0.8 kcal/mol; energy change 19.6 ± 0.8 kcal/mol
4. BCC(=C)CC#C.CCCC; barrier 114.9 ± 0.8 kcal/mol; energy change 23.7 ± 0.8 kcal/mol


Start: CC(C)[C@@H]1OC[SiH2]O[C@@H]1C
1. CC(C)[C@@H]1O[Si@@H](C)O[C@@H]1C; barrier 60.5 ± 0.7 kcal/mol; energy change -49.6 ± 0.7 kcal/mol
2. C/C=C(\OC[SiH2]O)C(C)C; barrier 75.3 ± 0.7 kcal/mol; energy change 8.2 ± 0.7 kcal/mol
3. C/C(=C/C(C)C)O[SiH2]CO; barrier 77.4 ± 0.7 kcal/mol; energy change 7.3 ± 0.7 kcal/mol
4. CC(=O)C(OC[SiH3])C(C)C; barrier 77.8 ± 0.7 kcal/mol; energy change 35.4 ± 0.7 kcal/mol
5. CCC(OC[SiH]=O)C(C)C; barrier 87.4 ± 0.7 kcal/mol; energy change 20.0 ± 0.7 kcal/mol
6. CO[C@H]1[C@@H](C)C[SiH2]O[C@@H]1C; barrier 91.0 ± 0.7 kcal/mol; energy change -2.2 ± 0.7 kcal/mol


Start: CC/N=C1\C(Br)=CCC1(C)C
1. C=C.CC1(C)CC=C(Br)C1=N; barrier 67.9 ± 0.8 kcal/mol; energy change 16.7 ± 0.8 kcal/mol


Start: CNC(C)(CSCl)SC
1. CNC(C)(CSC)SCl; barrier 45.0 ± 0.6 kcal/mol; energy change -0.8 ± 0.6 kcal/mol
2. C[NH2+]C(C)(C=S)SC.[Cl-]; barrier 54.3 ± 0.7 kcal/mol; energy change 5.4 ± 0.6 kcal/mol
3. CNC(C)(C=S)SC.Cl; barrier 61.0 ± 0.6 kcal/mol; energy change 8.9 ± 0.6 kcal/mol
4. C[NH+](C)C(C)([S-])CSCl; barrier 70.3 ± 0.6 kcal/mol; energy change 20.2 ± 0.6 kcal/mol
5. C.C/N=C(/CSCl)SC; barrier 108.4 ± 0.6 kcal/mol; energy change 13.0 ± 0.6 kcal/mol


Start: CC1(C)CCCNC1=O
1. CC1(C)CCCN=C1O; barrier 42.6 ± 0.6 kcal/mol; energy change 10.3 ± 0.6 kcal/mol
2. C[C@@]12CCCN[C@]1(O)C2; barrier 76.9 ± 0.6 kcal/mol; energy change 37.0 ± 0.6 kcal/mol
3. C=CCC(C)(C)C(=N)O; barrier 82.2 ± 0.6 kcal/mol; energy change 27.8 ± 0.6 kcal/mol
4. CC(C)(C=O)CCC=N; barrier 86.7 ± 0.6 kcal/mol; energy change 32.1 ± 0.6 kcal/mol
5. CC(C)CCCN=C=O; barrier 104.0 ± 0.6 kcal/mol; energy change 14.2 ± 0.6 kcal/mol
6. C=NC(=O)C(C)(C)CC; barrier 117.4 ± 0.6 kcal/mol; energy change 27.5 ± 0.6 kcal/mol


Start: O=c1cc[nH][nH]c1=O
1. O=c1cc[nH]nc1O; barrier 36.6 ± 0.6 kcal/mol; energy change -16.1 ± 0.6 kcal/mol
2. N=C=O.N=CC=C=O; barrier 64.9 ± 0.6 kcal/mol; energy change 2.4 ± 0.6 kcal/mol
3. O=C1NNC=C=C1O; barrier 67.5 ± 0.6 kcal/mol; energy change 46.0 ± 0.6 kcal/mol
4. N=CC1OC(=N)C1=O; barrier 72.3 ± 2.1 kcal/mol; energy change 15.6 ± 0.6 kcal/mol
5. O=c1[nH]nccc1O; barrier 85.9 ± 0.6 kcal/mol; energy change -22.5 ± 0.6 kcal/mol